Computed reactions, easiest found (gas phase, electronic energies; reactants and products apart)

reaction, reaction energy, barrier (kcal/mol)
CSC(C)(N)N(C)C>>CNC.CSC(C)=N,10.6 ± 0.6,53.5 ± 0.6
CSC(C)(N)N(C)C>>C=C(SC)N(C)C.N,14.2 ± 0.6,68.9 ± 0.6
CSC(C)(N)N(C)C>>C.CSC(=N)N(C)C,4.0 ± 0.6,82.7 ± 0.6
CC=C=C(Cl)C(/C=C/C)N=N>>CC=C=C(Cl)/C=C/CC.N#N,-58.8 ± 0.8,10.9 ± 0.8
CC=C=C(Cl)C(/C=C/C)N=N>>C/C=C/C1(N=N)C(Cl)=C1CC,10.2 ± 0.8,68.0 ± 2.1
FCC12OCCC1=C2Cl>>FCC1=C([C]Cl)CCO1,-4.3 ± 0.6,10.2 ± 0.6
FCC12OCCC1=C2Cl>>C=C1C(Cl)=C1CF.C=O,22.2 ± 0.7,35.2 ± 0.7
FCC12OCCC1=C2Cl>>O=CCC1=C(CF)C1Cl,-19.6 ± 0.7,61.3 ± 0.6
FCC12OCCC1=C2Cl>>OC/C=C1C(Cl)=C/1CF,2.5 ± 0.7,89.2 ± 0.6
N/N=C/C[SiH3].NC(=S)C1=CC1>>N/C([S-])=C1/CC1/[N+](N)=C\C[SiH3],1.8 ± 0.8,16.0 ± 0.8
N/N=C/C[SiH3].NC(=S)C1=CC1>>N=N[C@H](C[SiH3])[C@@](N)(S)C1=CC1,1.9 ± 0.8,26.6 ± 0.8
N/N=C/C[SiH3].NC(=S)C1=CC1>>N/N=C/C[SiH2]SC(N)=C1CC1,-47.1 ± 0.8,27.7 ± 0.8
CO[C@H](CNS)[C@H](C)O>>CO[C@H](C[NH2+][S-])[C@H](C)O,7.2 ± 0.6,46.1 ± 0.6
CO[C@H](CNS)[C@H](C)O>>C/C=C(/CNS)OC.O,11.4 ± 0.6,76.1 ± 0.6
CO[C@H](CNS)[C@H](C)O>>CC=O.COCCNS,17.1 ± 0.6,99.6 ± 0.6
O[C@H]1C=C[C@]1(F)C=C=CP>>O/C=C/C=C(\F)C=C=CP,-14.2 ± 0.7,30.7 ± 0.7
O[C@H]1C=C[C@]1(F)C=C=CP>>O/C=C\C=C(\F)C=C=CP,-13.6 ± 0.7,39.6 ± 0.8
O[C@H]1C=C[C@]1(F)C=C=CP>>C=CC(F)(C=O)C=C=CP,-10.8 ± 0.7,73.3 ± 2.1